Lowest calculated barriers found (gas phase, electronic energies; products apart; closed-shell steps only; machine-learned potential)

# C[C@H](N)[C@@](C)(O)CO
- [CH2-][C@H]([NH3+])[C@@](C)(O)CO: ΔE 62.5 ± 0.6 kcal/mol; barrier 67.8 ± 0.6 kcal/mol  ([1,3] hydrogen shift)
- C=CC(C)(O)CO.N: ΔE 19.3 ± 0.6 kcal/mol; barrier 73.2 ± 0.6 kcal/mol  (loss of ammonia)
- C/C(=C/O)C(C)N.O: ΔE 11.1 ± 0.6 kcal/mol; barrier 74.6 ± 0.6 kcal/mol  (loss of water)
- C.CC(N)C(=O)CO: ΔE 11.7 ± 0.6 kcal/mol; barrier 87.8 ± 0.6 kcal/mol  (loss of methane)
- CC(=O)C(C)N.CO: ΔE 17.4 ± 0.6 kcal/mol; barrier 92.6 ± 0.6 kcal/mol  (loss of methanol)
- CC(=O)CO.CCN: ΔE 15.4 ± 0.6 kcal/mol; barrier 94.4 ± 0.6 kcal/mol

---

# C=CC(C)C(=O)OCC
- C=C.C=CC(C)C(=O)O: ΔE 18.3 ± 0.4 kcal/mol; barrier 53.6 ± 0.4 kcal/mol  (loss of ethylene)

---

# C/C=C/CN(C)C(C)C
- C=CCC.CN=C(C)C: ΔE 10.1 ± 0.6 kcal/mol; barrier 48.7 ± 0.6 kcal/mol
- C=CC=C.CNC(C)C: ΔE 16.4 ± 0.6 kcal/mol; barrier 74.9 ± 0.6 kcal/mol  (loss of butadiene)
- C.C/C=C/C=N/C(C)C: ΔE -0.5 ± 0.6 kcal/mol; barrier 81.8 ± 2.1 kcal/mol  (loss of methane)
- CC(C)=CCNC(C)C: ΔE -8.4 ± 0.6 kcal/mol; barrier 103.0 ± 0.6 kcal/mol